Calculated relative energies of isomers, kJ/mol (electronic energies, gas phase; best shapes found; from a machine-learned potential, ±3 kJ/mol)

CC(C)C1(F)NC(=O)OC1=O  0
CC(C)C(F)(N=C=O)C(=O)O  40
CC1(C)C(=O)NC1(F)C(=O)O  58
CC(C)C(=O)/N=C(\F)C(=O)O  99
C=C(C)C(=O)NC(F)=C(O)O  193

CC/C(CSN)=C1/CCCP1  0
C=CC[C@@]1(P)NSC[C@H]1CC  57
C=CC/C(P)=C(/CC)CSN  100
CC[C@@]1(CSN)C[C@@H]2C[C@@]21P  135

OCC=C1C=CNC=C1  0
O=CCC1C=CNC=C1  2
C1=CC(C2CO2)C=CN1  94
C1=NC[C@@H]2[C@H]1[C@@H]2[C@@H]1CO1  144
C1=NC[C@@H]2[C@H]1[C@@H]2[C@H]1CO1  144
C1=[NH+][CH-]C=C(C2CO2)C1  194
[CH2-]/[O+]=C\C1C=CNC=C1  283

C[C@H](F)[C@@](Br)([C@@H](C)O)[C@@H](C)F  0
C[C@H](F)[C@@](Br)(CCO)[C@@H](C)F  11
C[C@@H](F)[C@@](C)(CCO)[C@H](F)Br  27

C=C1CN[C@@H]1[C@H](C)CNC  0
C#C[C@H](NC)[C@H](C)CNC  39
CNC[C@@H](C)[C@H]1N2C[C@@]12C  79

O=C1CC23[BH2-][S+]2C13  0
BC1=C(S)C(=O)C1  5
BC1=CC(=O)C1S  34
B=C1CC(=O)C1S  107